Computed reactions and their energies (gas phase, electronic energies; closed-shell steps only; machine-learned potential, ±0.8 kcal/mol)

Start: C#C/N=C(/CC)CC(=C)[SiH2]C
* CCC1=CC([SiH2]C)CC=C=N1, ΔE -9 kcal/mol